Loss of methane: 13 computed examples (gas phase, electronic energies; products apart; closed-shell steps only; ±3 kJ/mol)

reaction energy in kJ/mol
CC(F)C1=C(O)COC1=S → C.O=C1COC(=S)/C1=C\F: 110
CO/C(C)=C(/C)N → C.COC(C)=C=N: 134
CC(C=N)C(C)(C)N → C.CC(=N)C(C)C=N: 53
CNC(N)(/N=C(/C)O)C(C)=N → C.CNC(N)(N=C=O)C(C)=N: 33
C=C([SiH3])[C@@H](C)[C@H](C)O → C.C=C([SiH3])C(C)C=O: 53
CC(F)C1=C(O)COC1=S → C.O=C1COC(=S)/C1=C/F: 108
CNC(C)C(C)=C=O → C.C/N=C/C(C)=C=O: 35
CC(C)C(C)NN(C)C → C.CC(C)/C=N/N(C)C: 44
CC[C@@H](PO)/C(C)=C/[C@H](C)O → C.CCC(PO)/C(C)=C/C=O: 37
CCC(C)=C=C(C)N → C.C=C(C#CN)CC: 103
CC/C(=N/O)C(C)CC → C.CC/C=C(/CC)N=O: 136
CC/N=C(\C)C(C)(N)O → C.C=NC(=C)C(C)(N)O: 114
CCC1=C([SiH3])C(O)(SC)CC1 → C.C=C1CCC(O)(SC)C1=[SiH2]: 170